Computed barriers and reaction energies (gas phase, no zero-point energy; products apart, ions in contact; closed-shell steps only)

reactant: CC(C)C(C)(C)[PH:1]C[SH:2]
product: CC(C)C(C)(C)[PH2:1]1C[S:2]1
bonds: broken S2-H3; formed P1-S2, P1-H3
barrier: 33.6 ± 0.6 kcal/mol
reaction energy: 22.8 ± 0.6 kcal/mol

reactant: CC(C)C(C)(C)[PH:1][CH2:2][SH:3]
product: CC(C)C(C)(C)[PH:1](=[CH2:2])[SH:3]
bonds: broken C2-S3; formed P1-S3
barrier: 62.8 ± 2.2 kcal/mol
reaction energy: 16.2 ± 0.6 kcal/mol

reactant: CC(C)C(C)(C)[PH:1][CH2:2][SH:3]
product: CC(C)C(C)(C)[P:1]=[CH2:2].[SH2:3]
bonds: broken P1-H4, C2-S3; formed S3-H4
barrier: 64.1 ± 0.6 kcal/mol
reaction energy: 19.9 ± 0.6 kcal/mol

reactant: CC(C)[C:1](C)([CH3:2])[PH:3]CS
product: CC(C)[CH:1](C)[CH2:2][PH:3]CS
bonds: broken C1-P3, C2-H4; formed C1-H4, C2-P3
barrier: 111.4 ± 2.1 kcal/mol
reaction energy: -0.7 ± 0.6 kcal/mol

* * *

reactant: O=C[C:3](Br)(C=[O:4])[CH:2](F)[CH3:1]
product: F[CH:2]=[CH2:1].O=C/[C:3](Br)=C/[OH:4]
bonds: broken C1-H5, C2-C3; formed O4-H5
barrier: 58.4 ± 0.6 kcal/mol
reaction energy: 25.5 ± 0.6 kcal/mol

reactant: O=C[C:3](Br)(C=[O:4])[CH:2](F)[CH3:1]
product: F[CH:2]=[CH2:1].O=C/[C:3](Br)=C\[OH:4]
bonds: broken C1-H5, C2-C3; formed O4-H5
barrier: 58.7 ± 0.6 kcal/mol
reaction energy: 23.9 ± 0.6 kcal/mol

reactant: O=CC(Br)(C=O)[CH:2]([CH3:1])[F:3]
product: O=CC(Br)(C=O)[CH:2]=[CH2:1].[FH:3]
bonds: broken C1-H4, C2-F3; formed F3-H4
barrier: 63.3 ± 0.6 kcal/mol
reaction energy: 15.9 ± 0.6 kcal/mol

reactant: O=C[C:3](C=O)([CH:2](F)[CH3:1])[Br:4]
product: O=C[C:3](C=O)([CH3:1])[CH:2](F)[Br:4]
bonds: broken C1-C2, C3-Br4; formed C1-C3, C2-Br4
barrier: 69.8 ± 0.7 kcal/mol
reaction energy: 1.4 ± 0.6 kcal/mol

reactant: CC(F)[C:1](Br)([CH:2]=O)[CH:3]=O
product: CC(F)[C:1](Br)=[C:2]=O.O=[CH2:3]
bonds: broken C1-C3, C2-H4; formed C3-H4
barrier: 73.7 ± 0.6 kcal/mol
reaction energy: 32.1 ± 0.6 kcal/mol

reactant: C[CH:1](F)[C:2](Br)(C=O)C=[O:3]
product: C[CH:1](F)[O:3]/C=[C:2](\Br)C=O
bonds: broken C1-C2; formed C1-O3
barrier: 80.4 ± 0.6 kcal/mol
reaction energy: 4.2 ± 0.6 kcal/mol

* * *

reactant: C=[O+:2][CH2:1]c1ccco1
product: C1=CC(=[CH2:1])[O+]=C1.C=[O:2]
bonds: broken C1-O2
barrier: 1.1 ± 0.3 kcal/mol
reaction energy: -1.4 ± 0.3 kcal/mol

reactant: c1cc(C[O+]=[CH2:1])[o:2]c1
product: c1cc2[o+:2](c1)[CH2:1]OC2
bonds: formed C1-O2
barrier: 14.1 ± 0.3 kcal/mol
reaction energy: 13.6 ± 0.3 kcal/mol

reactant: c1c[cH:2]c(C[O+]=[CH2:1])o1
product: C1=C[CH:2]2C(=[O+]1)CO[CH2:1]2
bonds: formed C1-C2
barrier: 15.7 ± 0.3 kcal/mol
reaction energy: 3.4 ± 0.3 kcal/mol

* * *

reactant: C=C1[C:2](C)(C=[CH2:1])[N:3]1[CH3:4]
product: C=C(/[C:2](C)=C\[CH3:1])[N:3]=[CH2:4]
bonds: broken C2-N3, C4-H5; formed C1-H5
barrier: 24.1 ± 0.6 kcal/mol
reaction energy: -23.9 ± 0.6 kcal/mol

reactant: C=C1[C:2](C)(C=[CH2:1])[N:3]1[CH3:4]
product: C=C(/[C:2](C)=C/[CH3:1])[N:3]=[CH2:4]
bonds: broken C2-N3, C4-H5; formed C1-H5
barrier: 43.7 ± 0.6 kcal/mol
reaction energy: -26.0 ± 0.6 kcal/mol

reactant: C=[C:3]1N(C)[C:2]1(C)C=[CH2:1]
product: C=[C:3]1N(C)[C:2](C)=C[CH2:1]1
bonds: broken C2-C3; formed C1-C3
barrier: 45.0 ± 0.6 kcal/mol
reaction energy: -40.8 ± 0.6 kcal/mol

reactant: C=CC1(C)[C:1](=C)[N:2]1[CH3:3]
product: C=CC(C)([CH:1]=C)[N:2]=[CH2:3]
bonds: broken C1-N2, C3-H4; formed C1-H4
barrier: 65.8 ± 0.6 kcal/mol
reaction energy: -16.2 ± 0.6 kcal/mol

* * *

reactant: C/N=C(\CC(SC)[OH:1])[C:2](Cl)=[S:3]
product: C/N=C1\C[C@H](SC)[O:1][C@@:2]1(Cl)[SH:3]
bonds: broken O1-H4; formed O1-C2, S3-H4
barrier: 35.3 ± 0.8 kcal/mol
reaction energy: -5.2 ± 0.8 kcal/mol

reactant: CS[CH:3]([CH2:2]/C(C(=S)Cl)=[N:1]\C)[OH:4]
product: CS[CH:3]=[O:4].C[NH:1]C(C(=S)Cl)=[CH2:2]
bonds: broken C2-C3, O4-H5; formed N1-H5
barrier: 45.2 ± 0.8 kcal/mol
reaction energy: 4.7 ± 0.8 kcal/mol

reactant: C/N=C(\C[CH:1]([OH:2])[S:3]C)C(=S)Cl
product: C/N=C(\C[CH:1]=[O:2])C(=S)Cl.C[SH:3]
bonds: broken C1-S3, O2-H4; formed S3-H4
barrier: 51.7 ± 0.8 kcal/mol
reaction energy: 15.3 ± 0.8 kcal/mol

reactant: CSC(O)C/C(=N\[CH3:1])C(Cl)=[S:2]
product: CSC(O)C/C(N=[CH2:1])=C(\Cl)[SH:2]
bonds: broken C1-H3; formed S2-H3
barrier: 58.2 ± 2.1 kcal/mol
reaction energy: 3.5 ± 0.8 kcal/mol

reactant: C/N=C(/C(=S)Cl)[CH2:1][CH:2](SC)[OH:3]
product: C/N=C(C(=S)Cl)\[CH:1]=[CH:2]\SC.[OH2:3]
bonds: broken C1-H4, C2-O3; formed O3-H4
barrier: 69.2 ± 0.8 kcal/mol
reaction energy: 12.8 ± 0.8 kcal/mol

reactant: C/N=C(\CC(SC)[OH:1])[C:2](Cl)=[S:3]
product: C/N=C1\C[C@H](SC)[O:1][S:3][C@H:2]1Cl
bonds: broken O1-H4; formed O1-S3, C2-H4
barrier: 70.5 ± 0.8 kcal/mol
reaction energy: 4.7 ± 0.8 kcal/mol

* * *

reactant: COC1=N[C:1](F)(C(C)C)[CH2:2]1
product: COC(/N=[C:1](/F)C(C)C)=[CH2:2]
bonds: broken C1-C2
barrier: 35.0 ± 0.7 kcal/mol
reaction energy: 3.8 ± 0.7 kcal/mol

reactant: CC(C)C1(F)CC([O:2][CH3:1])=[N:3]1
product: CC(C)C1(F)CC(=[O:2])[N:3]1[CH3:1]
bonds: broken C1-O2; formed C1-N3
barrier: 59.5 ± 0.7 kcal/mol
reaction energy: -22.9 ± 0.7 kcal/mol

reactant: CO[C:1]1=[N:2][C:3](F)(C(C)C)[CH2:4]1
product: CC(C)[C:3](F)=[CH2:4].CO[C:1]#[N:2]
bonds: broken C1-C4, N2-C3
barrier: 76.5 ± 0.7 kcal/mol
reaction energy: 24.9 ± 0.7 kcal/mol

reactant: CO[C:1]1=N[C:2](F)([CH:3](C)[CH3:4])C1
product: CO[CH:1]1C[C:2](F)=N1.C[CH:3]=[CH2:4]
bonds: broken C2-C3, C4-H5; formed C1-H5
barrier: 78.0 ± 0.7 kcal/mol
reaction energy: 37.7 ± 0.7 kcal/mol

* * *

reactant: CS[C:2](S[SiH2]N)([CH2:1]C)[Cl:3]
product: CS/[C:2](S[SiH2]N)=[CH:1]/C.[ClH:3]
bonds: broken C1-H4, C2-Cl3; formed Cl3-H4
barrier: 27.7 ± 0.6 kcal/mol
reaction energy: 13.4 ± 0.6 kcal/mol

reactant: C[CH2:1][C:2](Cl)(S[SiH2]N)[S:3]C
product: C/[CH:1]=[C:2](\Cl)S[SiH2]N.C[SH:3]
bonds: broken C1-H4, C2-S3; formed S3-H4
barrier: 64.2 ± 2.1 kcal/mol
reaction energy: 20.3 ± 0.6 kcal/mol

reactant: CC[C:1](Cl)([S:2][CH3:3])[S:4][SiH2]N
product: CC[C:1](Cl)([S:2][S:4][SiH2]N)[CH3:3]
bonds: broken C1-S4, S2-C3; formed C1-C3, S2-S4
barrier: 72.9 ± 0.6 kcal/mol
reaction energy: -11.3 ± 0.6 kcal/mol

* * *

reactant: N#C/C(=C/[NH:1]O)[CH2:2][OH:3]
product: N#CC(/C=[N:1]/O)=[CH2:2].[OH2:3]
bonds: broken N1-H4, C2-O3; formed O3-H4
barrier: 34.9 ± 0.6 kcal/mol
reaction energy: 1.2 ± 0.6 kcal/mol

reactant: N#C/C(=C/[NH:1][OH:2])[CH2:3]O
product: N#C/C(C=[NH:1])=[CH:3]/O.[OH2:2]
bonds: broken N1-O2, C3-H4; formed O2-H4
barrier: 50.6 ± 2.1 kcal/mol
reaction energy: -27.4 ± 0.6 kcal/mol

reactant: ON/C=[C:2](/C#[N:1])[CH2:3][OH:4]
product: ONC=[C:2]=C=[NH:1].[CH2:3]=[O:4]
bonds: broken C2-C3, O4-H5; formed N1-H5
barrier: 63.6 ± 0.6 kcal/mol
reaction energy: 58.9 ± 0.6 kcal/mol

reactant: N#C/C(CO)=[CH:1]/[NH:2][OH:3]
product: N#CC(CO)=[C:1]=[NH:2].[OH2:3]
bonds: broken C1-H4, N2-O3; formed O3-H4
barrier: 72.5 ± 0.6 kcal/mol
reaction energy: -14.7 ± 0.6 kcal/mol